Calculated reactions, lowest barriers found (gas phase, no zero-point energy; reactants and products apart; closed-shell steps only; from a machine-learned potential)

NP1N[C@H](Cl)[C@@H]1C=O
- Cl.NP12=NC1C2C=O: activation energy 29 ± 1 kcal/mol, ΔE = +19 ± 1 kcal/mol  (loss of hydrogen chloride)
- NP1NC(Cl)C=CO1: activation energy 36 ± 1 kcal/mol, ΔE = -24 ± 1 kcal/mol  ([1,3] shift of a group)
- N/P=N\C(Cl)/C=C\O: activation energy 38 ± 1 kcal/mol, ΔE = +1 ± 1 kcal/mol
- N=PNC(Cl)/C=C/O: activation energy 43 ± 1 kcal/mol, ΔE = +9 ± 1 kcal/mol
- N/P=C\C=O.N=CCl: activation energy 50 ± 1 kcal/mol, ΔE = +36 ± 1 kcal/mol  (retro-[2+2] cycloaddition)
- N=PN.O=C/C=C\Cl: activation energy 51 ± 1 kcal/mol, ΔE = +19 ± 1 kcal/mol  (retro-[2+2] cycloaddition)


C/C=C1/N=CS1.COC1(P)CC1
- C/C=C1/N=C[PH2](C2(OC)CC2)S1: activation energy 35 ± 1 kcal/mol, ΔE = -11 ± 1 kcal/mol
- CCC1=N[C@H]([C@H]2C[C@@]2(P)OC)S1: activation energy 72 ± 1 kcal/mol, ΔE = -30 ± 1 kcal/mol  (addition)
- C[C@H](COC1(P)CC1)[C@H]1N=CS1: activation energy 94 ± 1 kcal/mol, ΔE = -26 ± 1 kcal/mol  (addition)


C=C(O)SCC.N#C/C=C1\CP1
- CCSC(=O)C/N=C/C=C1\CP1: activation energy 41 ± 1 kcal/mol, ΔE = -21 ± 1 kcal/mol  (addition)


C=C(C=O)CC(=C)C(C)=O
- C=C1CC2=C(C)OC1OC2: activation energy 61 ± 1 kcal/mol, ΔE = +58 ± 1 kcal/mol
- C=C1CC2=COC1(C)OC2: activation energy 65 ± 1 kcal/mol, ΔE = +57 ± 1 kcal/mol
- C=C1CC(=C=O)CC1(C)O: activation energy 65 ± 1 kcal/mol, ΔE = +5 ± 1 kcal/mol
- CC(=O)[C@]12CC[C@@]1(C=O)C2: activation energy 67 ± 2 kcal/mol, ΔE = +11 ± 1 kcal/mol
- CC(=O)C1C=C(C=O)CC1: activation energy 75 ± 1 kcal/mol, ΔE = -14 ± 1 kcal/mol


CCC(CO)(CO)C(C)C
- C=O.CCC(CO)C(C)C: activation energy 93 ± 1 kcal/mol, ΔE = +18 ± 1 kcal/mol  (loss of formaldehyde)


C/C=N/C(O)=C(/C)S
- C[C@H]1N=C(O)[C@@]1(C)S: activation energy 34 ± 1 kcal/mol, ΔE = -2 ± 1 kcal/mol  (ring closure (ring of 4))
- C=C/N=C(/O)C(C)S: activation energy 57 ± 1 kcal/mol, ΔE = -4 ± 1 kcal/mol  ([1,5] hydrogen shift)
- C=CN/C(O)=C(/C)S: activation energy 70 ± 1 kcal/mol, ΔE = +3 ± 1 kcal/mol  ([1,3] hydrogen shift)
- C=C(S)/C(O)=N/CC: activation energy 79 ± 1 kcal/mol, ΔE = -4 ± 1 kcal/mol  ([1,5] hydrogen shift)


C/N=N/[Si@H]1C[C@@H](C)CCN1
- CN/N=[Si]1\CC(C)CCN1: activation energy 55 ± 1 kcal/mol, ΔE = +17 ± 1 kcal/mol  ([1,3] hydrogen shift)
- C=NN[Si@H]1C[C@@H](C)CCN1: activation energy 61 ± 1 kcal/mol, ΔE = -11 ± 1 kcal/mol  ([1,3] hydrogen shift)
- C=C[C@H](C)C[Si@@H](N)/N=N/C: activation energy 78 ± 1 kcal/mol, ΔE = +11 ± 1 kcal/mol
- C=C(C)CCN[SiH2]/N=N/C: activation energy 80 ± 1 kcal/mol, ΔE = +27 ± 1 kcal/mol
- C=CCCN[SiH](C)/N=N/C: activation energy 109 ± 1 kcal/mol, ΔE = +16 ± 1 kcal/mol


CCC(O)(Cl)C(N)=C=S
- CCC(=O)C(N)=C=S.Cl: activation energy 20 ± 1 kcal/mol, ΔE = +4 ± 1 kcal/mol  (loss of hydrogen chloride)
- CCC(=O)Cl.NC#CS: activation energy 43 ± 1 kcal/mol, ΔE = +22 ± 1 kcal/mol
- N[C@]1(C=S)CC[C@@]1(O)Cl: activation energy 43 ± 2 kcal/mol, ΔE = -2 ± 1 kcal/mol
- CCC1(Cl)OC(S)=C1N: activation energy 59 ± 1 kcal/mol, ΔE = +11 ± 1 kcal/mol